Easiest reactions found, calculated (gas phase, no zero-point energy; reactants and products apart; closed-shell steps only)

{
 "reactant": "C=C=C(OC)SCC",
 "reactions_kcal_mol": [
  {
   "product": "C=C.C=CC(=S)OC",
   "barrier": 40.9,
   "reaction_energy": -5.1,
   "error": 0.6,
   "type": "loss of ethylene"
  },
  {
   "product": "CC#COC.CC=S",
   "barrier": 46.9,
   "reaction_energy": 28.6,
   "error": 0.6
  },
  {
   "product": "C=O.CC#CSCC",
   "barrier": 51.0,
   "reaction_energy": 8.1,
   "error": 0.6,
   "type": "loss of formaldehyde"
  },
  {
   "product": "C=C(C)C(=O)SCC",
   "barrier": 58.7,
   "reaction_energy": -47.5,
   "error": 0.6,
   "type": "[1,3] shift of a group"
  },
  {
   "product": "C=C.C=C=C(S)OC",
   "barrier": 73.9,
   "reaction_energy": 27.0,
   "error": 0.6,
   "type": "loss of ethylene"
  }
 ]
}

{
 "reactant": "CCC(F)=C=C(F)BCCl",
 "reactions_kcal_mol": [
  {
   "product": "CCC(F)=C=C(F)B(C)Cl",
   "barrier": 37.5,
   "reaction_energy": -39.7,
   "error": 0.7
  },
  {
   "product": "CCC(F)C1=C(F)B1CCl",
   "barrier": 49.0,
   "reaction_energy": -14.3,
   "error": 0.8
  },
  {
   "product": "C/C=C(\\F)C#CBCCl.F",
   "barrier": 59.9,
   "reaction_energy": 1.0,
   "error": 0.8,
   "type": "loss of hydrogen fluoride"
  },
  {
   "product": "CC=C=C=C(F)BCCl.F",
   "barrier": 70.5,
   "reaction_energy": 15.9,
   "error": 0.7,
   "type": "loss of hydrogen fluoride"
  },
  {
   "product": "C=C.FC#CC(F)BCCl",
   "barrier": 70.6,
   "reaction_energy": 51.7,
   "error": 0.7,
   "type": "loss of ethylene"
  }
 ]
}

{
 "reactant": "CC[SiH]1CS1.O=C(S)CCS",
 "reactions_kcal_mol": [
  {
   "product": "CC[SiH](SC)SCCC(=O)S",
   "barrier": 30.6,
   "reaction_energy": -42.6,
   "error": 0.8
  },
  {
   "product": "CC[SiH](S)CSC(=O)CCS",
   "barrier": 45.2,
   "reaction_energy": -31.9,
   "error": 2.1
  },
  {
   "product": "O[C@](S)(CCS)CC[Si@H]1CS1",
   "barrier": 84.0,
   "reaction_energy": -4.1,
   "error": 0.8,
   "type": "addition"
  }
 ]
}

{
 "reactant": "C=NNC(C)C(=C)CBr",
 "reactions_kcal_mol": [
  {
   "product": "C=CC(=C)CBr.CN=N",
   "barrier": 57.9,
   "reaction_energy": 20.9,
   "error": 0.6
  },
  {
   "product": "CC1=C(CBr)CCNN1",
   "barrier": 62.5,
   "reaction_energy": -17.1,
   "error": 0.6
  },
  {
   "product": "C=C(CBr)C(C)/N=N/C",
   "barrier": 67.5,
   "reaction_energy": -1.6,
   "error": 0.6,
   "type": "[1,3] hydrogen shift"
  },
  {
   "product": "C=CCBr.C=N/N=C/C",
   "barrier": 96.8,
   "reaction_energy": 16.4,
   "error": 0.7
  }
 ]
}